Isomers by computed energy, eV (gas phase, electronic energies; best shapes found; machine-learned potential, ±0.02 eV)

CP(C)CC(=O)CO  0.00
CP(C)/C=C(\O)CO  0.40
CP(C)C/C(O)=C\O  0.61
CP(C)CC1(O)CO1  0.89